[R]CC(=O)OC(C)=O with hydrogen bromide: calculated barriers for 7 substituents R (electronic energies, gas phase; relative to separate molecules; lowest routes found; ±0.8 kcal/mol)

R = isopropyl: Br.CC(=O)OC(=O)CC(C)C → CC(=O)Br.CC(C)CC(=O)O

barrier, kcal/mol
Br.CC(=O)OC(=O)CC1CO1 → CC(=O)Br.O=C(O)CC1CO1: 22
Br.CC(=O)OC(=O)CBr → CC(=O)Br.O=C(O)CBr: 23
Br.CC(=O)OC(=O)CCC(=O)O → CC(=O)Br.O=C(O)CCC(=O)O: 23
Br.CC(=O)OC(=O)COC(F)(F)F → CC(=O)Br.O=C(O)COC(F)(F)F: 30
Br.CC(=O)OC(=O)CCCl → CC(=O)Br.O=C(O)CCCl: 21
Br.CC(=O)OC(=O)Cc1ccco1 → CC(=O)Br.O=C(O)Cc1ccco1: 29
Br.CC(=O)OC(=O)CC(C)C → CC(=O)Br.CC(C)CC(=O)O: 21